Computed reactions, easiest found (gas phase, electronic energies; ±9 kJ/mol)

O=NC(=O)C1=NCC1
→ C=NC(=C)C(=O)N=O: activation energy 143 kJ/mol, energy change -18 kJ/mol